Calculated reactions, lowest barriers found (gas phase, no zero-point energy; reactants and products apart; ±0.03 eV)

reactant: O=C1OCP2C(=O)OC2N1S
product: O=C1OCP=CN1S.O=C=O
reaction energy: -0.58 eV
barrier: 1.17 eV

reactant: O=C1OCP2C(=O)OC2N1S
product: O=C=PCOC(=O)N(S)C=O
reaction energy: +0.15 eV
barrier: 2.11 eV


reactant: CP(C)/C=C/C=O.O=CO
product: CP(C)[C@@H]1C=CO[C@@H](O)O1
reaction energy: +0.03 eV
barrier: 1.26 eV

reactant: CP(C)/C=C/C=O.O=CO
product: CP(C)C(CC=O)OC=O
reaction energy: -0.44 eV
barrier: 1.42 eV

reactant: CP(C)/C=C/C=O.O=CO
product: CP(C)[C@@H]1C=CO[C@H](O)O1
reaction energy: +0.06 eV
barrier: 1.44 eV

reactant: CP(C)/C=C/C=O.O=CO
product: CP(C)CC(C=O)OC=O
reaction energy: -0.40 eV
barrier: 1.78 eV

reactant: CP(C)/C=C/C=O.O=CO
product: CP(C)C(C=C=O)C(O)O
reaction energy: +0.05 eV
barrier: 2.46 eV

reactant: CP(C)/C=C/C=O.O=CO
product: CP(C)C(C=C=O)OCO
reaction energy: +0.75 eV
barrier: 2.66 eV


reactant: O=C/C=C/CC(=O)O.[SiH4]
product: O=C(O)CC/C=C\O[SiH3]
reaction energy: -1.80 eV
barrier: 1.22 eV

reactant: O=C/C=C/CC(=O)O.[SiH4]
product: O=C(O)CC([SiH3])/C=C\O
reaction energy: -0.98 eV
barrier: 1.69 eV